Calculated reactions and barriers (gas phase, no zero-point energy; reactants and products apart; closed-shell steps only; machine-learned potential, ±3 kJ/mol)

COC[S:1](C)(=O)=[O:2].O[OH:3] → COC[S:1](C)(=O)([OH:2])[O:3]O (addition): broken O3–H4; formed S1–O3, O2–H4; barrier 161 kJ/mol, ΔE = 145 kJ/mol

COC[S:1](=O)([CH3:2])=[O:3].O[OH:4] → COC[S:1](=O)[OH:3].O[O:4][CH3:2] (exchange): broken S1–C2, O4–H5; formed C2–O4, O3–H5; barrier 329 kJ/mol, ΔE = 60 kJ/mol

---

C=CC[CH2:1][O:2][CH2:3]c1scc[cH:4]1 → C1=C[CH2:4]C(=[CH2:3])S1.C=CC[CH:1]=[O:2] (fragmentation): broken C1–H5, O2–C3; formed C4–H5; barrier 237 kJ/mol, ΔE = 100 kJ/mol

C=CCCO[CH2:1][c:2]1ccc[s:3]1 → C=CCCO/[CH:1]=[CH:2]\C=C/C=[S:3] (rearrangement): broken C1–H4, C2–S3; formed C2–H4; barrier 401 kJ/mol, ΔE = 116 kJ/mol

C=CCCOC[c:1]1[cH:2][cH:3]c[s:4]1 → C=CCCOC[C:1]#[C:2][CH2:3]C=[S:4] (rearrangement): broken C1–S4, C2–H5; formed C3–H5; barrier 489 kJ/mol, ΔE = 224 kJ/mol